[1,3] hydrogen shift: 25 computed examples (gas phase, electronic energies; closed-shell steps only)

barrier, reaction energy in kcal/mol
C#C[SiH2]N>>C=C=[SiH]N  58.0 ± 0.3  24.3 ± 0.3
C[C@]1(Br)NC(=S)[C@H]1[SiH3]>>C[C@]1(Br)N=C(S)[C@H]1[SiH3]  49.0 ± 0.6  12.5 ± 0.6
C=NC1(S)CS1>>C=[NH+]C1([S-])CS1  33.7 ± 0.4  23.4 ± 0.4
CCP1CCC1C(N)=S>>CCP1CCC1C(=N)S  39.7 ± 0.6  11.7 ± 0.6
C=CN(C)C=C(N)N>>C=CN(C)/C=C(\[NH-])[NH3+]  55.5 ± 0.6  44.3 ± 0.6
C/C=C/C(Br)C=S>>C/C=C/C(Br)=C\S  60.3 ± 0.5  -1.7 ± 0.5
C[BH2-]OC(=[NH2+])CCCl>>CBOC(N)CCCl  22.3 ± 0.6  -18.6 ± 0.6
C=NC1(CCl)N=C(C)ON1>>C=NC1(CCl)NOC(=C)N1  80.2 ± 0.7  16.6 ± 0.7
C/[O+]=C(\O)CC(F)(F)F>>CO/C([OH2+])=C/C(F)(F)F  90.7 ± 0.6  44.1 ± 0.6
CSC(C)(OC=O)C(C)=O>>C=C(O)C(C)(OC=O)SC  73.2 ± 0.7  13.8 ± 0.7
C=CN(C)C=C(N)N>>[CH-]=C[NH+](C)C=C(N)N  70.0 ± 0.6  60.4 ± 0.6
C=C1CC[SiH2]C(=O)C(=O)C1>>C=C1C=C(O)C(=O)[SiH2]CC1  66.4 ± 0.7  -4.5 ± 0.7
C=C1COC(C(C)=O)O1>>C=C1COC(C(=C)O)O1  71.3 ± 0.4  9.3 ± 0.4
C=C1CC=C1PCl>>CC1=CC=C1PCl  82.3 ± 0.5  28.1 ± 0.5
C=C/C(N)=C(\C)CC=O>>C=[C-]/C([NH3+])=C(\C)CC=O  80.9 ± 0.6  69.5 ± 0.7
CC(C)(N)C(O)S>>CC(C)([NH3+])[C-](O)S  65.8 ± 0.5  62.0 ± 0.5
CNOC(F)/C(C)=N\SN>>C=C(NSN)C(F)ONC  71.6 ± 0.7  5.3 ± 0.7
C=C(O)[C@](C)(OC)[C@H](C)Cl>>CO[C@@](C)(C(C)=O)[C@H](C)Cl  62.6 ± 0.7  -9.6 ± 0.7
C=C1COC(C(C)=O)O1>>C=C1CO/C(=C(/C)O)O1  77.8 ± 0.4  10.0 ± 0.4
CN/C(O)=C/F>>C/N=C(\O)CF  51.6 ± 0.4  -13.4 ± 0.4
OC(O)C(=C=CS)CS>>OC(O)/C(=C/C=S)CS  44.9 ± 0.7  -17.7 ± 0.6
CC(=O)OC(Cl)CO>>C=C(O)OC(Cl)CO  75.5 ± 0.6  26.4 ± 0.6
CC(=C=CN)N=O>>C/C(=C/C=N)N=O  47.4 ± 0.5  -17.8 ± 0.5
NC(=O)C(Cl)CO>>N=C(O)C(Cl)CO  49.0 ± 0.5  14.0 ± 0.5
CC#COC(=S)CCNC>>CC#CO/C(S)=C/CNC  66.7 ± 0.7  10.4 ± 0.7